Calculated reactions, lowest barriers found (gas phase, electronic energies; products apart; closed-shell steps only; from a machine-learned potential)

reactant: FCCS
product: C1CS1.F
reaction energy: 43 ± 1 kJ/mol
barrier: 251 ± 1 kJ/mol

reactant: FCCS
product: C=CS.F
reaction energy: 52 ± 1 kJ/mol
barrier: 267 ± 1 kJ/mol

reactant: FCCS
product: C=CF.S
reaction energy: 88 ± 1 kJ/mol
barrier: 319 ± 8 kJ/mol

reactant: FCCS
product: FCC=S.[H][H]
reaction energy: 158 ± 1 kJ/mol
barrier: 357 ± 1 kJ/mol

reactant: FCCS
product: C=C.FS
reaction energy: 173 ± 1 kJ/mol
barrier: 360 ± 1 kJ/mol

reactant: FCCS
product: C=S.CF
reaction energy: 122 ± 1 kJ/mol
barrier: 369 ± 1 kJ/mol

reactant: FCCS
product: CC(F)S
reaction energy: -12 ± 1 kJ/mol
barrier: 409 ± 1 kJ/mol